Calculated reactions (gas phase, no zero-point energy; products apart; closed-shell steps only)

C=CC(C)/N=[C:1](/[CH3:2])[F:3]>>C=CC(C)N=[C:1]=[CH2:2].[FH:3]
broken C1–F3, C2–H4; formed F3–H4
barrier 212 ± 2 kJ/mol, reaction energy +126 ± 2 kJ/mol

CC([CH:2]=[CH2:1])/[N:3]=C(\F)[CH3:4]>>C[C@H]1[C@@H:2]([CH3:1])[N:3]1C(F)=[CH2:4]
broken C4–H5; formed C1–H5, C2–N3
barrier 281 ± 3 kJ/mol, reaction energy +85 ± 2 kJ/mol

CC(C=[CH2:1])/N=[C:2](/C)[F:3]>>CC1C=[CH:1][C:2](C)=N1.[FH:3]
broken C1–H4, C2–F3; formed C1–C2, F3–H4
barrier 281 ± 2 kJ/mol, reaction energy -25 ± 2 kJ/mol

C[CH:3](/N=[C:4](/C)F)[CH:2]=[CH2:1]>>C/[CH:3]=N/[CH:4](C)F.[CH:1]#[CH:2]
broken C1–H5, C2–C3; formed C4–H5
barrier 310 ± 2 kJ/mol, reaction energy +177 ± 2 kJ/mol

C[CH:3](/N=[C:4](/C)F)[CH:2]=[CH2:1]>>C[C:3]1=N[C:4](C)(F)[CH2:1][CH2:2]1
broken C3–H5; formed C1–C4, C2–H5
barrier 317 ± 9 kJ/mol, reaction energy -92 ± 2 kJ/mol


CN[SiH2]C(N=[CH2:1])=[CH2:2]>>CN[SiH2]C1=N[CH2:1][CH2:2]1
formed C1–C2
barrier 167 ± 2 kJ/mol, reaction energy +21 ± 2 kJ/mol

C=C([SiH2][NH:3]C)[N:2]=[CH2:1]>>C=C1[SiH2][N:3](C)[CH2:1][NH:2]1
broken N3–H4; formed C1–N3, N2–H4
barrier 228 ± 2 kJ/mol, reaction energy -29 ± 2 kJ/mol

C=N[C:1]([SiH2][NH:3]C)=[CH2:2]>>C=N[C:1]1([CH3:2])[SiH2][N:3]1C
broken N3–H4; formed C1–N3, C2–H4
barrier 285 ± 2 kJ/mol, reaction energy +98 ± 2 kJ/mol

C[NH:3][SiH2]C(N=[CH2:1])=[CH2:2]>>C[N:3]1[SiH2]C([CH3:2])=N[CH2:1]1
broken N3–H4; formed C1–N3, C2–H4
barrier 358 ± 2 kJ/mol, reaction energy -67 ± 2 kJ/mol


CC/C=C(\N(C)NC)[C:1](=[NH:2])[SH:3]>>CC/C=C(\N(C)NC)[C:1]#[N:2].[SH2:3]
broken C1–S3, N2–H4; formed S3–H4
barrier 243 ± 3 kJ/mol, reaction energy +26 ± 3 kJ/mol

CNN(C)/C(C(S)=[NH:3])=[CH:2]\C[CH3:1]>>CNN(C)/C(=C(/S)[NH2:3])[CH:2]1C[CH2:1]1
broken C1–H4; formed C1–C2, N3–H4
barrier 402 ± 9 kJ/mol, reaction energy +53 ± 3 kJ/mol


C=N[N:1]([F:2])[C:3](C(C)C)=[CH2:4]>>C=N[N:1]1[C:3](C(C)C)([F:2])[CH2:4]1
broken N1–F2; formed N1–C4, F2–C3
barrier 122 ± 9 kJ/mol, reaction energy -110 ± 3 kJ/mol

CC(C)C([N:3](F)[N:2]=[CH2:1])=[CH2:4]>>CC(C)/C(=[N:3]\F)[CH3:4].[CH:1]#[N:2]
broken C1–H5, N2–N3; formed C4–H5
barrier 149 ± 3 kJ/mol, reaction energy -94 ± 3 kJ/mol

CC(C)C([N:3](F)[N:2]=[CH2:1])=[CH2:4]>>CC(C)/C(=[N:3]/F)[CH3:4].[CH:1]#[N:2]
broken C1–H5, N2–N3; formed C4–H5
barrier 158 ± 3 kJ/mol, reaction energy -97 ± 3 kJ/mol